[R]CNC(=O)CCCO: computed barriers for 5 substituents R (gas phase, electronic energies; products apart; closed-shell steps only; lowest routes found; machine-learned potential, ±0.7 kcal/mol)

R = cyclopropyl: O=C(CCCO)NCC1CC1 → CCCO.O=C=NCC1CC1

R,barrier relative to R = H / kcal/mol,reaction energy / kcal/mol
H,0.0,20.7
cyclopropyl,0.9,20.7
dihydroxyboryl,1.4,20.7
methylthio,2.6,22.8
chloro,3.0,23.4
(R = H: 87.5 kcal/mol)